Computed reactions, easiest found (gas phase, no zero-point energy; relative to separate molecules; closed-shell steps only; ±3 kJ/mol)

Reactions of Cl.NCCN=C=S

| product | reaction energy (kJ/mol) | barrier (kJ/mol) | kind |
|---|---|---|---|
| NCC/N=C(/S)Cl | +13 | 106 | addition |
| NCCNC(=S)Cl | -42 | 106 | addition |
| NCC/N=C/SCl | +44 | 227 | addition |

Reactions of N#CCCN=C=S.O=CO

| product | reaction energy (kJ/mol) | barrier (kJ/mol) | kind |
|---|---|---|---|
| N=C(CCN=C=S)OC=O | -5 | 91 | addition |
| OC(O)N=C=CCN=C=S | +114 | 203 | addition |
| N#CC/C=N/C(=S)C(O)O | +61 | 246 | addition |
| N#CC/C=N/C(=S)OCO | +65 | 255 | addition |
| N#CCCN(C=S)C(=O)O | -87 | 264 | addition |
| N#CCC/N=C(/S)C(=O)O | -14 | 303 | addition |
| C=NC(=S)OC(O)CC#N | +50 | 385 |  |

Reactions of NC(=O)CN=C=S.c1cc[nH]c1

| product | reaction energy (kJ/mol) | barrier (kJ/mol) | kind |
|---|---|---|---|
| NC(=O)/C=N\C(=S)C1CC=CN1 | +59 | 174 | addition |
| N=C(CN=C=S)OC1CC=CN1 | +69 | 178 | addition |
| NC(=O)/C=N\C(=S)C1C=CNC1 | +70 | 182 | addition |
| N/C(=C\N=C=S)OC1CC=CN1 | +96 | 187 | addition |
| NC(=O)/C=N/C(=S)C1C=CNC1 | +62 | 188 | addition |
| N[C@](O)(CN=C=S)[C@H]1C=CN=C1 | +73 | 193 | addition |
| O=C(CN=C=S)NC1C=CCN1 | +25 | 215 | addition |

Reactions of CC(C)CN=C=S.O=CO

| product | reaction energy (kJ/mol) | barrier (kJ/mol) | kind |
|---|---|---|---|
| CC(C)/C=N/C(=S)C(O)O | +55 | 245 | addition |
| CC(C)/C=N/C(=S)OCO | +62 | 245 | addition |